Computed reactant, transition state and product (gas phase, electronic energies; from a machine-learned potential, ±0.6 kcal/mol)

C=C1C(=C=O)N2CC12C → C=C1CNC(=C=O)C1=C

16
reactant, positions in Å
C -0.5 -0.7 1.9
C -0.4 -0.5 0.6
C -1.0 -0.9 -0.6
C -1.9 -1.8 -1.0
O -2.7 -2.5 -1.3
N -0.3 0.1 -1.4
C 1.1 -0.2 -1.3
C 0.5 0.5 -0.2
C 0.8 1.9 0.2
H 0.1 -0.2 2.7
H -1.2 -1.4 2.3
H 1.8 0.4 -1.9
H 1.4 -1.3 -1.2
H 1.6 1.9 1.0
H -0.1 2.4 0.6
H 1.1 2.4 -0.6

16
transition state, 59.5 kcal/mol above the reactant
C -0.8 -0.6 1.9
C -0.4 -0.4 0.6
C -0.9 -0.7 -0.7
C -1.9 -1.5 -1.1
O -2.8 -2.1 -1.4
N -0.1 0.0 -1.6
C 1.3 -0.3 -1.1
C 0.8 0.4 0.2
C 0.9 1.7 0.4
H -0.2 -0.2 2.7
H -1.7 -1.2 2.1
H 2.1 0.3 -1.6
H 1.5 -1.3 -1.0
H 1.8 2.3 0.0
H 0.3 2.2 1.1
H 0.2 1.4 -0.8

16
product, -30.8 kcal/mol relative to the reactant
C -1.1 -0.2 1.7
C -0.5 -0.1 0.5
C -1.0 -0.7 -0.8
C -1.9 -1.6 -0.9
O -2.8 -2.3 -1.1
N -0.1 -0.2 -1.9
C 1.2 0.1 -1.2
C 0.8 0.5 0.2
C 1.5 1.3 1.0
H -0.6 0.2 2.6
H -2.1 -0.7 1.8
H 1.7 0.9 -1.7
H 1.8 -0.8 -1.2
H 2.5 1.7 0.7
H 1.2 1.5 2.0
H -0.5 0.6 -2.2

Changing bonds at start, saddle and product (Å; atoms numbered as listed): N6–C8 1.54, 2.03, 2.39; C9–H16 1.09, 1.37, 3.88; N6–H16 2.85, 1.64, 1.01


CCC(S)C(N)=O → CC[C@H]1S[C@@]1(N)O

16
reactant, positions in Å
C 0.2 -1.7 1.6
C -0.4 -0.4 1.0
C 0.2 -0.0 -0.3
S -0.2 -1.2 -1.7
C -0.2 1.4 -0.8
N 0.8 2.1 -1.4
O -1.3 1.8 -0.6
H -0.3 -1.9 2.5
H -0.1 -2.5 0.9
H 1.2 -1.7 1.7
H -1.4 -0.4 0.9
H -0.1 0.4 1.7
H 1.3 -0.1 -0.3
H -1.5 -0.8 -1.7
H 0.4 3.0 -1.9
H 1.6 1.7 -1.8

16
transition state, 27.5 kcal/mol above the reactant
C 0.3 -1.9 1.4
C -0.2 -0.5 1.0
C 0.3 -0.1 -0.4
S -0.5 -1.1 -1.7
C -0.2 1.2 -0.9
N 0.5 2.2 -1.2
O -1.5 1.4 -0.9
H -0.0 -2.1 2.4
H -0.0 -2.6 0.7
H 1.4 -1.9 1.4
H -1.3 -0.5 1.0
H 0.2 0.3 1.7
H 1.4 -0.1 -0.5
H -1.9 0.5 -1.1
H 0.1 3.0 -1.7
H 1.5 2.1 -1.1

16
product, 22.1 kcal/mol relative to the reactant
C 0.3 -1.9 1.4
C -0.2 -0.5 1.1
C 0.4 0.0 -0.2
S -0.2 -0.7 -1.8
C -0.2 1.1 -1.0
N 0.5 2.1 -1.5
O -1.5 1.5 -0.7
H -0.1 -2.3 2.4
H 0.0 -2.6 0.6
H 1.4 -1.9 1.5
H -1.3 -0.5 1.0
H 0.1 0.2 1.9
H 1.5 0.1 -0.1
H -2.1 0.7 -0.7
H 0.0 2.6 -2.3
H 1.4 1.8 -1.8

Bond lengths, start to saddle to product (Å; atoms in order): S4–H14 1.34, 2.27, 2.61; S4–C5 2.70, 2.46, 1.90; O7–H14 2.85, 0.99, 0.96


O=N[C@]12C[C@@H](Cl)C[C@H]1CO2 → O=[N+]=C1C[C@@H](Cl)C[C@H]1C[O-] (ring opening)

18
reactant, positions in Å
O 0.2 2.8 1.3
N -0.5 2.0 0.8
C 0.2 0.9 0.1
C -0.6 0.6 -1.2
C -1.2 -0.7 -0.9
Cl -1.7 -1.6 -2.4
C -0.2 -1.5 -0.0
C 0.2 -0.4 0.9
C 1.7 -0.1 0.9
O 1.6 1.0 -0.0
H 0.1 0.5 -2.0
H -1.3 1.4 -1.5
H -2.2 -0.6 -0.4
H -0.7 -2.3 0.5
H 0.6 -1.8 -0.7
H -0.3 -0.4 1.9
H 2.4 -0.8 0.5
H 2.1 0.3 1.9

18
transition state, 49.1 kcal/mol above the reactant
O 0.3 2.6 1.7
N -0.3 2.1 0.7
C -0.1 1.0 0.1
C -0.8 0.7 -1.2
C -1.3 -0.8 -0.9
Cl -1.7 -1.7 -2.4
C -0.2 -1.4 -0.1
C 0.3 -0.3 0.8
C 1.8 -0.1 1.0
O 2.0 0.7 -0.2
H -0.1 0.7 -2.0
H -1.6 1.4 -1.4
H -2.2 -0.7 -0.3
H -0.4 -2.3 0.4
H 0.7 -1.6 -0.8
H -0.2 -0.3 1.8
H 2.3 -1.1 0.8
H 2.1 0.4 1.9

18
product, 35.0 kcal/mol relative to the reactant
O 0.5 2.5 1.7
N -0.1 2.1 0.6
C -0.3 1.0 0.1
C -1.1 0.7 -1.1
C -1.3 -0.8 -1.0
Cl -1.7 -1.6 -2.5
C -0.1 -1.3 -0.3
C 0.3 -0.3 0.7
C 1.8 -0.1 1.0
O 2.6 0.1 -0.1
H -0.5 0.9 -2.0
H -2.0 1.3 -1.2
H -2.2 -1.0 -0.3
H -0.2 -2.3 0.1
H 0.7 -1.4 -1.1
H -0.2 -0.5 1.7
H 2.2 -0.9 1.6
H 1.9 0.8 1.6

Changing bonds at start, saddle and product (Å; atoms numbered as listed): C3–O10 1.41, 2.15, 3.00